Isomers by computed energy, kJ/mol (gas phase, no zero-point energy; best shapes found; machine-learned potential, ±1.8 kJ/mol)

N#CCC(=O)F  0
N#C/C=C(\O)F  60
N#C/C=C(/O)F  70
N=C=CC(=O)F  71
C=C=NC(=O)F  109